Computed barriers for different R in [R]C1=CC(=O)C=CC1=O with chloride (electronic energies, gas phase; relative to the pair in contact; closed-shell steps only; lowest routes found)

R = 4-methylphenyl: Cc1ccc(C2=CC(=O)C=CC2=O)cc1.[Cl-] → Cc1ccc(/C(Cl)=C/C([O-])=C\C=C=O)cc1

| R | barrier (kcal/mol) | reaction energy (kcal/mol) |
|---|---|---|
| ethynyl | 68.9 ± 0.8 | 52.9 ± 0.8 |
| propargyl | 72.3 ± 0.9 | 57.9 ± 0.8 |
| 2-furyl | 73.8 ± 1.0 | 54.9 ± 1.0 |
| methylthio | 75.8 ± 0.8 | 59.5 ± 0.8 |
| amino | 88.3 ± 2.1 | 75.1 ± 0.7 |
| methoxymethyl | 71.9 ± 0.9 | 55.1 ± 0.8 |
| hydroxy | 75.2 ± 2.1 | 62.8 ± 0.7 |
| 4-methylphenyl | 71.3 ± 2.3 | 54.7 ± 1.1 |
| cyanomethyl | 70.5 ± 0.9 | 56.7 ± 0.8 |